Reactions found by calculation (gas phase, electronic energies; reactants and products apart; from a machine-learned potential)

CN1C[NH:1][CH2:2][S:3]CO1 → CN(C[N:1]=[CH2:2])OC[SH:3] (rearrangement): broken N1-H4, C2-S3; formed S3-H4; reaction energy +0.71 ± 0.02 eV; barrier 1.96 ± 0.02 eV

C1NC[N:2]([CH3:1])[O:3]CS1 → C(NC[N:2]=[CH2:1])SC[OH:3] (rearrangement): broken C1-H4, N2-O3; formed O3-H4; reaction energy -0.91 ± 0.02 eV; barrier 2.48 ± 0.02 eV

C[N:1]1OCSC[NH:3][CH2:2]1 → C[NH:1]OCSC[N:3]=[CH2:2] (rearrangement): broken N1-C2, N3-H4; formed N1-H4; reaction energy +0.78 ± 0.02 eV; barrier 2.72 ± 0.03 eV

C[N:1]1[CH2:2]NCSC[O:3]1 → C/[N:1]=[CH:2]/NCSC[OH:3] (rearrangement): broken N1-O3, C2-H4; formed O3-H4; reaction energy -1.65 ± 0.03 eV; barrier 2.76 ± 0.09 eV


C=CC(N)=[C:2]=[O:3].CP(C[SH:1])SS → C=C/C(N)=[C:2](\[S:1]CP(C)SS)[OH:3] (addition): broken S1-H4; formed S1-C2, H4-O3; reaction energy -1.19 ± 0.04 eV; barrier 1.01 ± 0.04 eV

CP(CS)S[SH:1].NC(C=[CH2:2])=[C:3]=O → CP(CS)S[S:1][C:3](=O)/C(N)=C/[CH3:2] (addition): broken S1-H4; formed S1-C3, H4-C2; reaction energy -1.96 ± 0.04 eV; barrier 1.15 ± 0.04 eV

C=C[C:2](N)=[C:3]=O.CP(C[SH:1])SS → C=C[CH:2](N)[C:3](=O)[S:1]CP(C)SS (addition): broken S1-H4; formed S1-C3, H4-C2; reaction energy -1.54 ± 0.04 eV; barrier 1.49 ± 0.04 eV


C#[C:1][C:2](C=C)(NC)[NH2:3] → C#[CH:1].C=C[C:2](NC)=[NH:3] (loss of acetylene): broken C1-C2, N3-H4; formed C1-H4; reaction energy +0.26 ± 0.02 eV; barrier 2.24 ± 0.03 eV

C#C[C:1](C=C)([NH2:2])[NH:3]C → C#C[C:1](C=C)=[NH:2].C[NH2:3] (loss of methylamine): broken C1-N3, N2-H4; formed N3-H4; reaction energy +0.41 ± 0.02 eV; barrier 2.30 ± 0.02 eV

C#C[C:1](C=C)([NH2:2])[NH:3]C → C#C/[C:1](C=C)=[N:3]\C.[NH3:2] (loss of ammonia): broken C1-N2, N3-H4; formed N2-H4; reaction energy +0.14 ± 0.02 eV; barrier 2.53 ± 0.02 eV

C=CC(N[CH3:4])([C:2]#[CH:1])[NH2:3] → C=CC12N[CH2:4][CH2:1][C-:2]1[NH2+:3]2 (rearrangement): broken C4-H5; formed C1-C4, C1-H5, C2-N3; reaction energy +1.10 ± 0.03 eV; barrier 2.62 ± 0.02 eV

C#C[C:1](C=C)([NH2:2])[NH:3]C → C#C/[C:1](C=C)=[N:3]/C.[NH3:2] (loss of ammonia): broken C1-N2, N3-H4; formed N2-H4; reaction energy +0.33 ± 0.02 eV; barrier 2.70 ± 0.02 eV

CN[C:2](N)(C#[CH:1])[CH:3]=[CH2:4] → CN[C:2](N)=C=[CH2:1].[CH:3]#[CH:4] (loss of acetylene): broken C2-C3, C4-H5; formed C1-H5; reaction energy +1.37 ± 0.02 eV; barrier 2.88 ± 0.02 eV


CO[C:1]1(CO)[NH:2][CH2:3][N:4]1O → CO[C:1](CO)=[NH:2].O[N:4]=[CH2:3] (retro-[2+2] cycloaddition): broken C1-N4, N2-C3; reaction energy -0.32 ± 0.03 eV; barrier 1.90 ± 0.03 eV

COC1(CO)N[CH2:1][N:2]1[OH:3] → COC1(CO)N[CH:1]=[N:2]1.[OH2:3] (loss of water): broken C1-H4, N2-O3; formed O3-H4; reaction energy -1.03 ± 0.03 eV; barrier 3.02 ± 0.03 eV

COC1(CO)N[CH2:1][N:2]1[OH:3] → COC(CO)(N[CH3:1])[N:2]=[O:3] (rearrangement): broken C1-N2, O3-H4; formed C1-H4; reaction energy +0.08 ± 0.03 eV; barrier 4.11 ± 0.03 eV